Isomers by computed energy, kcal/mol (gas phase, electronic energies; best shapes found; ±0.4 kcal/mol)

CP1C=C(Br)C1 < C=C(Br)/C=P/C < C=C(Br)/C=P\C < CP12=C(C1)C2Br
0.0, 5.5, 7.6, 46.1

CC1(C)CC(=O)C(C)(C)O1 < C=C1CC(C)(O)C(C)(C)O1 < C=C1OC(C)(C)OC1(C)C < C=C(C)OC(C)(C)C(C)=O < C=C1COC(C)C(C)(C)O1 < C=C1OCC(C)OC1(C)C < CC(=O)COC(C)=C(C)C
0.0, 10.7, 11.7, 18.8, 22.6, 24.1, 24.5